Loss of water, calculated reaction energy (electronic energies, gas phase; products apart; closed-shell steps only; machine-learned potential)

reaction energy in kcal/mol
C=CC(C=C)CC(C)O | C=CCC(C=C)C=C.O | 14.4 ± 0.4
N#CSSCCCO | C=CCSSC#N.O | 12.3 ± 0.6
N[C@H]1O[C@]1(O)S | O.[NH2+]=CC(=O)[S-] | 2.2 ± 0.4
CC(=C=O)C(C)(O)COC[SiH3] | C=C(COC[SiH3])C(C)=C=O.O | 11.5 ± 0.8
CC(CO)C(O)O | C=C(C)C(O)O.O | 13.6 ± 0.3
CCN(O)[C@]1(C)N[C@H]1C | C/C=N/[C@]1(C)N[C@H]1C.O | -25.3 ± 0.6
C=C(Cl)C(=N)O | C=C(Cl)C#N.O | 14.2 ± 0.4
C/C=N/CCC(C)(O)CN | C=C(CN)CC/N=C/C.O | 18.4 ± 0.7
CC(C)(O)C(=O)Cl | C=C(C)C(=O)Cl.O | 14.0 ± 0.5
O[C@H]1C=C2C=CN[C@@H](C2)O1 | C1=CC2=CC(N1)OC=C2.O | 46.4 ± 0.7
CCC(F)NC(=O)O | CCC(F)N=C=O.O | 24.7 ± 0.6
CC(O)(O)C(F)C(N)=S | C[C@]1(O)SC(=N)[C@H]1F.O | 29.4 ± 0.6
OC(Cl)CCCl | Cl/C=C\CCl.O | 18.6 ± 0.4
OC1(O)NCSC1P | O.OC1=NCSC1P | 5.3 ± 0.6
CNC(O)(Cl)CF | CN/C(Cl)=C\F.O | 23.1 ± 0.5